Easiest reactions found, calculated (electronic energies, gas phase; reactants and products apart)

**C=C(C=O)CC(C)(C)N**
- C=C1CC(C)(C)NC1O: Ea = 1.63 ± 0.03 eV, reaction energy -0.12 ± 0.03 eV
- C=C(C)C=O.CC(C)=N: Ea = 2.29 ± 0.03 eV, reaction energy 0.67 ± 0.03 eV
- CC(C)(N)CC1=COC1: Ea = 2.64 ± 0.03 eV, reaction energy 1.24 ± 0.03 eV  (ring closure (ring of 4))
- CC(C)(N)/C=C1\CC1O: Ea = 2.96 ± 0.09 eV, reaction energy 1.46 ± 0.03 eV
- C=C(C=O)C=C(C)C.N: Ea = 3.02 ± 0.03 eV, reaction energy 0.65 ± 0.03 eV  (loss of ammonia)
- C=C(C)CC(=C)C=O.N: Ea = 3.40 ± 0.03 eV, reaction energy 0.73 ± 0.03 eV  (loss of ammonia)
- CC1(N)CC/C(=C\O)C1: Ea = 3.62 ± 0.03 eV, reaction energy -0.20 ± 0.03 eV
**C=CCC(NNS)C(C)=O**
- C=CCC([NH2+]N[S-])C(C)=O: Ea = 1.39 ± 0.03 eV, reaction energy 0.96 ± 0.03 eV  ([1,3] hydrogen shift)
- C=CC[C@@H]1N(NS)[C@]1(C)O: Ea = 2.53 ± 0.03 eV, reaction energy 0.80 ± 0.03 eV
- CC(=O)C1CCCSNN1: Ea = 2.89 ± 0.03 eV, reaction energy -0.80 ± 0.03 eV
- CC(=O)C1CCCN1NS: Ea = 3.82 ± 0.03 eV, reaction energy -0.67 ± 0.03 eV
**CCO.COCOCC#N**
- CCOC(=N)COCOC: Ea = 2.26 ± 0.03 eV, reaction energy -0.71 ± 0.03 eV  (addition)
- CCOC.N#CCOCO: Ea = 3.12 ± 0.03 eV, reaction energy -0.03 ± 0.03 eV